Calculated reactions, lowest barriers found (gas phase, electronic energies; reactants and products apart; closed-shell steps only)

reaction, barrier, reaction energy (kJ/mol)
C/C=C(\O)NO.CN[SiH2]C#N>>CN[SiH2]C(=N)C(C)/C(O)=N/O,81 ± 3,-69 ± 3
C/C=C(\O)NO.CN[SiH2]C#N>>CN[SiH2]C(=N)C(C)C(=O)NO,81 ± 3,-86 ± 3
CC(OCBr)N(C)C#CC=O>>C=COCBr.CN=C=CC=O,233 ± 3,36 ± 3
CC(OCBr)N(C)C#CC=O>>CN1[C][C@@H](C=O)C[C@@H]1OCBr,242 ± 3,-20 ± 3
CC(OCBr)N(C)C#CC=O>>CC(OCBr)N1CC1=C=CO,305 ± 3,102 ± 3
CC(OCBr)N(C)C#CC=O>>CN1C(=C=CO)C1(C)OCBr,310 ± 3,101 ± 3
O=C(OCB(O)O)OCc1cccs1>>OB1COC(O)(OCc2cccs2)O1,200 ± 4,72 ± 4
O=C(OCB(O)O)OCc1cccs1>>C=C1SC=CC1OC(=O)OCB(O)O,215 ± 4,91 ± 4
O=C(OCB(O)O)OCc1cccs1>>O=C1OCB(O)O1.OCc1cccs1,250 ± 4,73 ± 4
O=C(OCB(O)O)OCc1cccs1>>O=C(OCc1cccs1)OB(O)CO,271 ± 4,32 ± 4
O=C(OCB(O)O)OCc1cccs1>>O=C(OCB(O)O)OCC1=[SH]#CC=C1,389 ± 4,357 ± 4
NCC(=O)C#CC=S>>N/C=C(\[O-])C#CC=[SH+],200 ± 2,68 ± 9
NCC(=O)C#CC=S>>C=N.O=C=C=CC=S,210 ± 2,104 ± 2
NCC(=O)C#CC=S>>[NH2+]=CC(=O)C=C=C[S-],230 ± 2,84 ± 9
NCC(=O)C#CC=S>>NCC(O)=C=C=C=S,254 ± 2,46 ± 2
NCC(=O)C#CC=S>>O=C1CN/C1=C/C=S,271 ± 2,-69 ± 2
NCC(=O)C#CC=S>>N/C=C(\O)C#CC=S,317 ± 2,-8 ± 2
C#CSC(C)O.CC(C)(P)CN>>C=C(C[C@@](C)(P)CN)S[C@@H](C)O,338 ± 9,-139 ± 4
CC1(CS)CPCO1>>C=PCC(C)(O)CS,249 ± 2,41 ± 2
CC1(CS)CPCO1>>C/C(=C/S)CPCO,274 ± 2,54 ± 2
CC1(CS)CPCO1>>C=C(CS)CPCO,275 ± 2,63 ± 2
CC1(CS)CPCO1>>C/C(=C\PCO)CS,329 ± 2,60 ± 2
CC1(CS)CPCO1>>C=S.CC1CPCO1,333 ± 3,126 ± 2
CC1(CS)CPCO1>>CC1(C)CSPCO1,334 ± 2,-44 ± 2
CC1(CS)CPCO1>>CCC1(S)CPCO1,352 ± 2,9 ± 2
BrC#CC1CC1.CCC1=NCC1>>CCC1(C(Br)=C=C2CC2)CCN1,129 ± 4,-76 ± 4
OC1=C(Cl)C(Cl)=NCC1>>OC1CC=NC(Cl)=C1Cl,209 ± 3,40 ± 3
OC1=C(Cl)C(Cl)=NCC1>>OC1=CCNC(Cl)=C1Cl,235 ± 3,41 ± 3
OC1=C(Cl)C(Cl)=NCC1>>O[C@@]12CC=N[C@]1(Cl)[C@H]2Cl,309 ± 3,101 ± 3
OC1=C(Cl)C(Cl)=NCC1>>O[C@@H]1C(Cl)=C(Cl)N2C[C@H]12,331 ± 3,128 ± 3
OC1=C(Cl)C(Cl)=NCC1>>CC/N=C(/Cl)C(Cl)=C=O,388 ± 3,114 ± 3